Hydrogen shift, carried by another molecule: 12 computed examples (gas phase, no zero-point energy; reactants and products apart; closed-shell steps only; ±0.7 kcal/mol)

barrier, reaction energy in kcal/mol
- CN(C)C.NC(=O)CC=O → CN(C)C.N=C(O)CC=O: 11.4, +13.0
- C1=CCC=C1.CC(=O)NC(F)F → C1=CCC=C1.C=C(O)NC(F)F: 73.7, +23.7
- CN=C(F)F.S=C1CN1 → CN=C(F)F.SC1=NC1: 21.5, +2.8
- NC(=O)CC(F)(F)F.NN → N=C(O)CC(F)(F)F.NN: 18.7, +11.8
- CCC(N)=O.c1ccncc1 → C/C=C(/N)O.c1ccncc1: 43.8, +23.9
- C=CCC(N)=O.c1ccncc1 → C=CCC(=N)O.c1ccncc1: 21.2, +11.1
- CC(N)=O.c1c[nH]cn1 → CC(=N)O.c1c[nH]cn1: 23.3, +10.6
- NCCC(N)=O.c1ccncc1 → N=C(O)CCN.c1ccncc1: 24.5, +13.1
- C[Si](C)(C)CC(N)=O.N → C[Si](C)(C)CC(=N)O.N: 28.7, +11.5
- C#CCC(N)=O.CN(C)C → C#C/C=C(\N)O.CN(C)C: 20.4, +16.9
- C#[N+][O-].CC(=O)N[Si](C)(C)C → CC(=O)N[Si](C)(C)C.[C-]#[N+]O: 24.2, +14.7
- CC(=O)N[N+](=O)[O-].CO → C/C(O)=N\[N+](=O)[O-].CO: 23.7, +6.3